Calculated reaction path (gas phase, electronic energies; machine-learned potential, ±1.4 kcal/mol)

C=NN[C@H]1C[C@@H]1[C@@H](C)S → C=N/N=C/CCC(C)S

Start (Å)
C -0.65 -2.50 -2.24
N 0.09 -1.86 -1.42
N 0.52 -0.62 -1.81
C 0.85 0.23 -0.70
C 0.60 1.70 -0.84
C -0.23 0.88 0.11
C -0.16 1.01 1.62
C -0.80 -0.19 2.29
S 1.51 1.31 2.27
H -0.97 -2.09 -3.20
H -0.96 -3.50 -1.97
H -0.07 -0.18 -2.50
H 1.75 -0.06 -0.19
H 0.13 2.06 -1.74
H 1.35 2.36 -0.42
H -1.24 0.67 -0.24
H -0.69 1.92 1.92
H -1.84 -0.29 1.97
H -0.28 -1.11 1.99
H -0.77 -0.10 3.37
H 1.94 0.05 2.18

Saddle point (Å), 58 kcal/mol above the start
C 0.34 -2.99 -1.27
N 1.21 -2.15 -0.82
N 0.78 -0.87 -0.71
C 1.56 0.17 -0.92
C 0.86 1.49 -0.88
C -0.51 1.41 -0.32
C -0.77 1.22 1.16
C -1.70 0.06 1.50
S 0.72 1.18 2.22
H -0.64 -2.69 -1.62
H 0.63 -4.03 -1.29
H -0.24 -0.57 -0.71
H 2.62 0.02 -1.04
H 0.86 1.91 -1.90
H 1.51 2.15 -0.28
H -1.26 2.00 -0.83
H -1.25 2.14 1.52
H -2.60 0.13 0.90
H -1.21 -0.90 1.28
H -1.96 0.07 2.55
H 1.12 -0.06 1.90

Product (Å), -16 kcal/mol from the start
C 1.92 -3.22 -0.87
N 2.31 -2.01 -0.99
N 1.24 -1.11 -0.83
C 1.63 0.10 -0.95
C 0.69 1.26 -0.86
C -0.74 0.93 -0.43
C -1.04 1.17 1.05
C -2.47 0.78 1.39
S 0.16 0.36 2.17
H 0.88 -3.47 -0.67
H 2.66 -4.00 -0.97
H -0.96 -0.11 -0.67
H 2.68 0.30 -1.15
H 0.69 1.73 -1.85
H 1.13 1.99 -0.18
H -1.44 1.55 -1.00
H -0.89 2.23 1.27
H -3.17 1.33 0.75
H -2.61 -0.28 1.22
H -2.70 1.00 2.43
H 0.11 -0.84 1.58

Bond lengths, start to saddle to product (Å; atoms in order): N3–H12 1.02, 1.07, 2.42; C4–C6 1.50, 2.48, 2.56; C6–H12 2.82, 2.03, 1.09